Computed reactions, easiest found (gas phase, electronic energies; relative to separate molecules; products apart, ions in contact; closed-shell steps only)

Start: CCS[C@@H]1C[C@@H](C)C[C@H]1F
1. CCSC1=CCC(C)C1.F; reaction energy 43 ± 3 kJ/mol, Ea = 241 ± 3 kJ/mol  (loss of hydrogen fluoride)
2. CC1CC=C(F)C1.CCS; reaction energy 97 ± 3 kJ/mol, Ea = 313 ± 9 kJ/mol
3. CCS[C@@H]1C[C@@H](C)[C@@H](F)C1; reaction energy -2 ± 3 kJ/mol, Ea = 351 ± 3 kJ/mol


Start: CC(N)CC(=C=O)N1CC1
1. CC1CC(N2CC2)=C([O-])[NH2+]1; reaction energy 4 ± 3 kJ/mol, Ea = 12 ± 3 kJ/mol  (ring closure (ring of 5))
2. C=C/N=C(\C=O)CC(C)N; reaction energy -90 ± 3 kJ/mol, Ea = 145 ± 9 kJ/mol
3. CC(N)CC1=NCCC1=O; reaction energy -217 ± 3 kJ/mol, Ea = 156 ± 9 kJ/mol  ([1,3] shift of a group)
4. C1=NC1.CC(N)CC#CO; reaction energy 215 ± 3 kJ/mol, Ea = 304 ± 3 kJ/mol


Start: CB(S)CCN
1. C=CN.CBS; reaction energy 114 ± 2 kJ/mol, Ea = 137 ± 2 kJ/mol
2. C=CB(C)S.N; reaction energy 51 ± 2 kJ/mol, Ea = 213 ± 2 kJ/mol  (loss of ammonia)
3. CB=S.CCN; reaction energy 37 ± 2 kJ/mol, Ea = 229 ± 2 kJ/mol


Start: C=CCC(C)(C)C[OH2+]
1. CC1CC(C)(C)C[OH+]1; reaction energy -72 ± 1 kJ/mol, Ea = 60 ± 1 kJ/mol
2. C=CC[C+](C)CC.O; reaction energy 24 ± 1 kJ/mol, Ea = 94 ± 1 kJ/mol  (loss of water)
3. C=C(C)C[OH2+].C=CC; reaction energy 81 ± 1 kJ/mol, Ea = 276 ± 2 kJ/mol  (loss of propene)
4. C=CC.CC(C)=C[OH2+]; reaction energy 81 ± 1 kJ/mol, Ea = 288 ± 1 kJ/mol  (loss of propene)


Start: FC#CC#CN1NO1.NCC=S
1. NCC1SC(F)=C=C=C1N1NO1; reaction energy -161 ± 4 kJ/mol, Ea = 37 ± 4 kJ/mol  ([4+2] cycloaddition)


Start: C[C@@]1(CF)C[C@@]1(C)S
1. CC(=S)C(C)(C)CF; reaction energy -44 ± 2 kJ/mol, Ea = 244 ± 2 kJ/mol


Start: BNC(=O)O.CB(O)CSN
1. CB(CSN)[OH+][BH2-]NC(=O)O; reaction energy -30 ± 3 kJ/mol, Ea = 6 ± 3 kJ/mol  (addition)
2. BN(B(O)CSN)C(=O)O.C; reaction energy -62 ± 3 kJ/mol, Ea = 217 ± 3 kJ/mol


Start: CON([BH2-]C1(O)CC1)C#[S+]
1. CON1[BH2-]C(=[OH+])CCC1=S; reaction energy -168 ± 3 kJ/mol, Ea = 42 ± 3 kJ/mol  ([1,4] shift of a group)
2. BN(OC)C(=S)C1(O)CC1; reaction energy -131 ± 3 kJ/mol, Ea = 69 ± 3 kJ/mol  ([1,3] shift of a group)